Calculated barriers (electronic energies, gas phase; from a machine-learned potential, ±2 kJ/mol)

reactant: C#COC(C=S)CC
product: CC/C=C/SC=C=O
barrier: 54 kJ/mol

reactant: C#COC(C=S)CC
product: C/C=C/C=S.C=C=O
barrier: 120 kJ/mol

reactant: C#COC(C=S)CC
product: C=C=O.CCC=C=S
barrier: 166 kJ/mol

reactant: C#COC(C=S)CC
product: C#CO/C=C/S.C=C
barrier: 211 kJ/mol